Easiest reactions found, calculated (gas phase, no zero-point energy; products apart; ±0.6 kcal/mol)

Start: C/C=C/N(C)C(S)NC
  CC/C=[N+](/C)C([S-])NC   ΔE = 13.7 kcal/mol   activation energy 25.8 kcal/mol  ([1,5] hydrogen shift)
  C/C=C/[NH+](C)C([S-])NC   ΔE = 18.8 kcal/mol   activation energy 33.2 kcal/mol  ([1,3] hydrogen shift)
  CC/C=[N+](\C)C([S-])NC   ΔE = 12.5 kcal/mol   activation energy 39.2 kcal/mol  ([1,5] hydrogen shift)
  C/N=C/S.CC/C=N/C   ΔE = 10.0 kcal/mol   activation energy 44.0 kcal/mol